Computed reactions, easiest found (gas phase, no zero-point energy; reactants and products apart)

reaction, reaction energy, barrier (kcal/mol)
CCC(COCO)SN -> C=O.CCC(CO)SN | 17.6 ± 0.6 | 47.3 ± 0.6
CCC(COCO)SN -> CCC(=S)COCO.N | 8.8 ± 0.6 | 61.8 ± 0.7
N=C(O)O.NC1=CCC=N1 -> NC1=CCC(NC(=O)O)N1 | -30.3 ± 0.7 | 11.2 ± 0.7
N=C(O)O.NC1=CCC=N1 -> N=C(O)O.N=C1CCC=N1 | -3.6 ± 0.7 | 15.2 ± 0.7
N=C(O)O.NC1=CCC=N1 -> NC(=O)O.Nc1ccc[nH]1 | -29.1 ± 0.7 | 23.4 ± 0.7
N=C(O)O.NC1=CCC=N1 -> N[C@@H]1N=CC[C@H]1NC(=O)O | -30.1 ± 0.7 | 45.9 ± 0.7
N=C(O)O.NC1=CCC=N1 -> N=C(O)NC1=CCC=N1.O | -3.1 ± 0.7 | 57.1 ± 0.7
N=C(O)O.NC1=CCC=N1 -> N=C1N=CCC1NC(O)O | -3.6 ± 0.7 | 61.8 ± 0.7
CC1=NC1CCl.FCC#CBr -> C[C@@]1(C(Br)=C=CF)N[C@H]1CCl | -35.5 ± 0.8 | 25.7 ± 0.8
CC#COC(Cl)=C=NCN -> C=N.CC#COC(Cl)C#N | -5.0 ± 0.7 | 24.4 ± 0.7
CC#COC(Cl)=C=NCN -> C=N.CC#COC(Cl)=C=N | 22.7 ± 0.7 | 46.7 ± 2.2